Isomers, calculated energies in kJ/mol (gas phase, electronic energies; best shapes found; machine-learned potential)

C[Si](C)(C)C1=CC(CC=O)C1 < C[Si](C)(C)C1=C/C(=C/CO)C1 < C=C(/C=C/C1CO1)[Si](C)(C)C < C=C(/C=C\C1CO1)[Si](C)(C)C < C[Si](C)(C)C1=C[C@H]([C@@H]2CO2)C1
0, 37 ± 3, 53 ± 3, 63 ± 3, 93 ± 3

C=C(/C=C/C1CCC1)OC(C)=O < C=C(/C=C\C1CCC1)OC(C)=O < CC(=O)OC1=CC(C2CCC2)C1 < CC(=O)O[C@@H]1[C@H]2[C@@H](C3CCC3)[C@@H]12
0, 13 ± 2, 34 ± 2, 122 ± 2

C=C/C=C/Cl < ClC1C=CC1 < Cl[C@H]1[C@@H]2C[C@H]12 < ClCC1C=C1
0, 41 ± 2, 105 ± 2, 143 ± 2

C=C/C(=N/[O-])[NH+]=C < CNC1=CC1N=O < CNC1(N=O)C=C1
0, 94 ± 2, 119 ± 2

NOC1=C/C(=N/S)CCC1 < NOC1=C=C(NS)CCC1 < CCCC(=C=C=NS)ON
0, 181 ± 3, 206 ± 3

CC1CCCN1C#CS < C=CCC(C)N=C=CS < CC1CCC[N+]1=C=C[S-] < C/C=C/CCN=C=CS < C=CCCCN=C=CS < CC1CCC=[N+]1/[C-]=C/S
0, 8 ± 3, 10 ± 3, 11 ± 3, 22 ± 3, 84 ± 3

CC1OCN/C(=N\C=O)O1 < CC1OCN=C(/N=C\O)O1 < CC1OCO/C=N\C(=N)O1 < C[C@H]1O[C@@H]2N[C@]2(/N=C\O)O1
0, 10 ± 3, 92 ± 3, 140 ± 3

C=C(/C=C/C(F)F)CC#N < C=C(/C=C\C(F)F)CC#N < N#CCC1=CC(C(F)F)C1
0, 16 ± 3, 34 ± 3

C=C(C#N)/C=C/SC < CSC1C=C(C#N)C1 < CSC1(C#N)C=CC1 < CSC1=CC(=C=N)C1
0, 48 ± 2, 60 ± 2, 148 ± 2

CCC1C/C(=N/N)CN1N=S < CCC1C=C(NN)CN1N=S < C/C=C/C=C(\C/N=N\S)NN
0, 27 ± 3, 98 ± 3